Computed barriers and reaction energies (electronic energies, gas phase; from a machine-learned potential, ±0.6 kcal/mol)

C=[C:1]=C(S)C(SC)=[C:2]=O>>C=[C:1]1C(S)=C(SC)[C:2]1=O
formed C1-C2
activation energy 17 kcal/mol, ΔE = -20 kcal/mol

C=[C:1]=C(C(=C=O)SC)[SH:2]>>C=[CH:1]C(C(=C=O)SC)=[S:2]
broken S2-H3; formed C1-H3
activation energy 40 kcal/mol, ΔE = -22 kcal/mol

CSC(=C=O)C(=[C:2]=[CH2:1])[SH:3]>>CSC(=C=O)C1=[C:2]([CH3:1])[S:3]1
broken S3-H4; formed C1-H4, C2-S3
activation energy 52 kcal/mol, ΔE = 8 kcal/mol

CSC([C:2](S)=C=[CH2:1])=[C:3]=[O:4]>>CSC1=[C:3]([OH:4])[C:2]1(S)C#[CH:1]
broken C1-H5; formed C2-C3, O4-H5
activation energy 67 kcal/mol, ΔE = 41 kcal/mol